Loss of ketene, calculated barrier (gas phase, electronic energies; closed-shell steps only; from a machine-learned potential, ±0.5 kcal/mol)

(barrier; kcal/mol)
CC(=O)OC1COCO1>>C=C=O.OC1COCO1  76.7
CC(=O)OCOCC=N>>C=C=O.N=CCOCO  80.4
C=C(O)C(Br)C(=O)O>>C=C=O.O=C(O)CBr  94.5
C=C(O)C1CCSC1>>C1CCSC1.C=C=O  92.1
C=C(O)C(Br)C(=O)O>>C=C=O.OC(O)=CBr  51.0
C#COC1(C)C[SiH2]1>>C=C=O.CC1=C[SiH2]1  29.1
C#COC(C)(C)C(=C)C>>C=C(C)C(=C)C.C=C=O  27.4
C#COC1(C)C[SiH2]1>>C=C1C[SiH2]1.C=C=O  34.1